[1,3] hydrogen shift, calculated barrier (electronic energies, gas phase; closed-shell steps only)

(barrier; kcal/mol)
- CCOC(=O)CCl → CCO/C(O)=C\Cl: 70.1 ± 0.5
- CC(=S)CON → C/C(S)=C\ON: 55.5 ± 0.4
- CC(=O)C1(C)C=C1O → C=C(O)C1(C)C=C1O: 68.6 ± 0.3
- NSSC(=C=S)NCO → NSS/C(C=S)=N\CO: 59.6 ± 2.1
- O=NC1CCNC1 → [O-]NC1C=[NH+]CC1: 40.6 ± 0.5
- NC1=C(O)N=C(S)C1 → NC1=C([O-])[NH+]=C(S)C1: 50.7 ± 0.6
- C=C([O-])S(C)=O → [CH-]=C(O)S(C)=O: 67.6 ± 0.4
- BC(C)CC(=O)CCC → BC(C)C/C(O)=C/CC: 71.9 ± 0.6
- [BH3-]/[O+]=C(\C)CCCl → BOC(C)CCCl: 17.2 ± 0.5
- C=C(NN)C(O)=S → C/C(=N/N)C(O)=S: 60.2 ± 0.5
- BC(C)CC(=O)CCC → BC(C)/C=C(/O)CCC: 68.5 ± 0.7
- C=C(O)C(=O)S → C=C(O)C(O)=S: 35.8 ± 0.4
- N=C(O)C(=S)CS → NC(=O)C(=S)CS: 35.6 ± 0.5
- O=CC1=C(O)CCP1 → O=CC1=PCCC1O: 96.2 ± 2.1
- CC(=N)C/C(C)=C(\C)N → CC(=N)CC(C)C(C)=N: 69.9 ± 0.6